Calculated reactions, lowest barriers found (gas phase, electronic energies; reactants and products apart; closed-shell steps only)

C/C=C1\C=CC(C)N1
  CCC1=NC(C)C=C1   activation energy 66 ± 1 kcal/mol, reaction energy -8 ± 1 kcal/mol  ([1,3] hydrogen shift)
  CCc1ccc(C)[nH]1   activation energy 68 ± 1 kcal/mol, reaction energy -21 ± 1 kcal/mol  ([1,5] hydrogen shift)
  C=C/C=C\C(=N)CC   activation energy 72 ± 1 kcal/mol, reaction energy 11 ± 1 kcal/mol
  CCC1=C[C@@H]2C[C@@H]2N1   activation energy 80 ± 2 kcal/mol, reaction energy 12 ± 1 kcal/mol
  C=CC1=CCC(C)N1   activation energy 89 ± 1 kcal/mol, reaction energy 2 ± 1 kcal/mol  ([1,5] hydrogen shift)

C=C(O)[C@@H](O)S[C@H](C)Cl
  C=C(O)C=O.CC(S)Cl   activation energy 47 ± 1 kcal/mol, reaction energy 8 ± 1 kcal/mol
  CC=S.O/C=C(\O)CCl   activation energy 53 ± 1 kcal/mol, reaction energy 19 ± 1 kcal/mol
  C[C@H](Cl)S[C@](C)(O)C=O   activation energy 56 ± 1 kcal/mol, reaction energy -7 ± 1 kcal/mol
  CC(=O)[C@@H](O)S[C@H](C)Cl   activation energy 62 ± 1 kcal/mol, reaction energy -15 ± 1 kcal/mol  ([1,3] hydrogen shift)

CC(=O)[O+](C)C[Si](C)(C)Cl
  C=C(O)[O+](C)C[Si](C)(C)Cl   activation energy 85 ± 1 kcal/mol, reaction energy 20 ± 1 kcal/mol  ([1,3] hydrogen shift)

C/C(O)=C(\O)CS
  C=C(O)C(C)=O.S   activation energy 34 ± 1 kcal/mol, reaction energy 2 ± 1 kcal/mol  (loss of hydrogen sulfide)
  C[C@@H](O)[C@]1(O)CS1   activation energy 48 ± 1 kcal/mol, reaction energy -1 ± 1 kcal/mol
  CC(=O)C(O)CS   activation energy 60 ± 1 kcal/mol, reaction energy -11 ± 1 kcal/mol  ([1,3] hydrogen shift)
  C=C(O)C(=O)CS.[H][H]   activation energy 68 ± 1 kcal/mol, reaction energy 21 ± 1 kcal/mol  (loss of hydrogen)
  CC(O)=C=CS.O   activation energy 78 ± 1 kcal/mol, reaction energy 27 ± 1 kcal/mol  (loss of water)
  C=C=C(O)CS.O   activation energy 84 ± 1 kcal/mol, reaction energy 31 ± 1 kcal/mol  (loss of water)

CC(=O)N(C)C(C)O
  C/N=C(\C)O.CC=O   activation energy 26 ± 1 kcal/mol, reaction energy 25 ± 1 kcal/mol  (loss of acetaldehyde)
  C[C@@H]1O[C@](C)(O)N1C   activation energy 60 ± 1 kcal/mol, reaction energy 22 ± 1 kcal/mol
  C=C(O)N(C)C(C)O   activation energy 64 ± 1 kcal/mol, reaction energy 25 ± 1 kcal/mol  ([1,3] hydrogen shift)
  C/N=C(\C)OC(C)O   activation energy 64 ± 1 kcal/mol, reaction energy 11 ± 1 kcal/mol  ([1,3] shift of a group)
  C=CN(C)C(C)=O.O   activation energy 66 ± 1 kcal/mol, reaction energy 14 ± 1 kcal/mol  (loss of water)

C=C(Cl)C1(/C=C\CC)CC1
  C/C=C/[C@@H]1C2(CC2)[C@@]1(C)Cl   activation energy 45 ± 1 kcal/mol, reaction energy 10 ± 1 kcal/mol
  CC/C=C\C1=C(Cl)CCC1   activation energy 52 ± 2 kcal/mol, reaction energy -27 ± 1 kcal/mol  ([1,3] shift of a group)
  C/C=C\[C@@H]1C[C@@H](Cl)C12CC2   activation energy 62 ± 2 kcal/mol, reaction energy 3 ± 1 kcal/mol
  C=CC(/C=C\CC)=C(\C)Cl   activation energy 63 ± 2 kcal/mol, reaction energy -11 ± 1 kcal/mol

CN1S[C@@H]2C[C@@H]21.N=CB1COC1
  CN1[S+]=CC1C[B-]1(C=N)COC1   activation energy 13 ± 1 kcal/mol, reaction energy 6 ± 1 kcal/mol

C=C1C=NC1(O)C#CBr
  C=C=C/N=C(/O)C#CBr   activation energy 31 ± 1 kcal/mol, reaction energy -5 ± 1 kcal/mol  (ring opening)
  C=C=C/N=C(\O)C#CBr   activation energy 43 ± 1 kcal/mol, reaction energy -2 ± 1 kcal/mol  (ring opening)
  C=C(C=N)C(=O)C#CBr   activation energy 54 ± 1 kcal/mol, reaction energy -23 ± 1 kcal/mol

CC#CC(C)(C)C(C)C
  C=CC.CC=C=C(C)C   activation energy 63 ± 1 kcal/mol, reaction energy 25 ± 1 kcal/mol  (loss of propene)
  C/C=C1/CC1(C)C(C)C   activation energy 104 ± 1 kcal/mol, reaction energy 5 ± 1 kcal/mol

CCC(=O)C(=S)OC(F)P
  CCC(=O)C(=O)S.FC=P   activation energy 40 ± 1 kcal/mol, reaction energy 10 ± 1 kcal/mol
  CCC(=O)C(=S)OC=P.F   activation energy 55 ± 1 kcal/mol, reaction energy 12 ± 1 kcal/mol  (loss of hydrogen fluoride)
  CCC(=O)C(O)=S.FC=P   activation energy 56 ± 1 kcal/mol, reaction energy 12 ± 1 kcal/mol
  CC[C@@H]1OP[C@@H](F)OC1=S   activation energy 64 ± 1 kcal/mol, reaction energy -12 ± 1 kcal/mol

C=CC(O)(OC)C(=O)CC
  C=CC(=O)C(=O)CC.CO   activation energy 47 ± 1 kcal/mol, reaction energy 13 ± 1 kcal/mol  (loss of methanol)
  CCC(=O)C(C)C(=O)OC   activation energy 75 ± 1 kcal/mol, reaction energy -27 ± 1 kcal/mol
  C=C=C(OC)C(=O)CC.O   activation energy 77 ± 1 kcal/mol, reaction energy 31 ± 1 kcal/mol  (loss of water)
  C=CC(=O)OC.CCC=O   activation energy 79 ± 1 kcal/mol, reaction energy 2 ± 1 kcal/mol
  C=C.CCC(=O)C(=O)OC   activation energy 83 ± 1 kcal/mol, reaction energy 6 ± 1 kcal/mol  (loss of ethylene)

C/C=C(F)\C=N/C
  C=N/C=C(/F)CC   activation energy 39 ± 1 kcal/mol, reaction energy -5 ± 1 kcal/mol  ([1,5] hydrogen shift)
  C/N=C\C1(F)CC1   activation energy 75 ± 1 kcal/mol, reaction energy 10 ± 1 kcal/mol